Calculated relative energies of isomers, kJ/mol (gas phase, electronic energies; best shapes found; machine-learned potential, ±3 kJ/mol)

C=NC[C@]1(C=N)S[C@H]1C  0
C=CS/C(=C/N)CN=C  17
C=CSC1(C=N)CNC1  66
C=CS[C@]12CN1C[C@H]2N  110